Calculated reaction path (electronic energies, gas phase; ±0.7 kcal/mol)

C=C[O-].c1cc(C2CS2)ccn1 → C=COCC([S-])c1ccncc1

22
reactant, positions in Å
C -1.665 -0.559 -1.174
S -0.660 -1.432 -2.408
C -0.237 -0.663 -0.799
C 0.610 0.557 -0.787
C 1.351 0.835 0.361
C 2.109 2.000 0.391
N 2.183 2.885 -0.609
C 1.465 2.599 -1.702
C 0.677 1.466 -1.842
H -2.352 -1.174 -0.611
H -2.025 0.411 -1.491
H -0.004 -1.361 -0.000
H 1.295 0.145 1.199
H 2.693 2.237 1.273
H 1.531 3.316 -2.512
H 0.143 1.276 -2.763
C -1.880 -1.786 2.243
C -0.588 -2.249 2.290
O 0.496 -1.629 2.012
H -2.098 -0.753 1.999
H -2.694 -2.444 2.521
H -0.495 -3.312 2.595

22
transition state, 10.0 kcal/mol above the reactant
C -1.174 -0.896 -0.438
S -0.899 -1.010 -2.595
C 0.125 -0.888 -1.093
C 0.987 0.332 -0.930
C 1.479 0.677 0.331
C 2.304 1.787 0.446
N 2.676 2.564 -0.581
C 2.192 2.223 -1.778
C 1.355 1.136 -2.001
H -1.683 -1.824 -0.257
H -1.711 0.030 -0.339
H 0.696 -1.794 -0.910
H 1.178 0.102 1.197
H 2.688 2.075 1.417
H 2.488 2.857 -2.606
H 0.972 0.914 -2.988
C -3.004 -1.323 2.086
C -1.665 -1.318 2.332
O -0.693 -0.919 1.570
H -3.430 -0.946 1.166
H -3.674 -1.703 2.844
H -1.356 -1.712 3.312

22
product, -12.9 kcal/mol relative to the reactant
C -1.127 -0.960 -0.235
S -0.069 -1.608 -2.630
C 0.224 -1.204 -0.880
C 1.119 -0.010 -0.672
C 2.104 0.003 0.313
C 2.891 1.134 0.489
N 2.766 2.253 -0.229
C 1.814 2.234 -1.174
C 0.990 1.151 -1.435
H -1.766 -1.825 -0.405
H -1.595 -0.076 -0.671
H 0.684 -2.053 -0.367
H 2.256 -0.865 0.942
H 3.664 1.145 1.251
H 1.719 3.140 -1.762
H 0.274 1.165 -2.245
C -3.360 -0.520 1.414
C -2.104 -0.558 1.875
O -0.971 -0.758 1.188
H -3.609 -0.652 0.373
H -4.157 -0.349 2.120
H -1.895 -0.420 2.929

Bond lengths, start to saddle to product (Å; atoms in order): C1–S2 1.81, 2.18, 2.70; C1–O19 4.00, 2.06, 1.45


CS[C@]12C[C@H]1CN2 → C=CCC(=N)SC

16
reactant, positions in Å
C -0.286 2.680 0.084
S -0.932 1.400 -1.011
C -0.300 -0.029 -0.211
C 1.175 -0.317 -0.128
C 0.278 -1.288 -0.839
C -0.503 -2.083 0.193
N -1.071 -0.820 0.755
H -0.738 2.616 1.071
H 0.796 2.601 0.162
H -0.543 3.639 -0.360
H 1.801 0.288 -0.768
H 1.603 -0.594 0.829
H 0.388 -1.519 -1.886
H 0.100 -2.671 0.886
H -1.291 -2.705 -0.227
H -0.796 -0.639 1.714

16
transition state, 28.4 kcal/mol above the reactant
C 0.177 2.743 0.250
S -1.224 1.686 -0.179
C -0.515 0.129 -0.035
C 0.923 -0.287 -0.211
C 0.714 -1.717 -0.651
C -0.443 -2.182 0.136
N -1.305 -0.904 0.237
H 0.450 2.614 1.293
H 1.025 2.531 -0.394
H -0.156 3.764 0.083
H 1.455 0.330 -0.933
H 1.426 -0.184 0.763
H 0.555 -1.807 -1.725
H -0.219 -2.450 1.174
H -1.037 -2.963 -0.329
H -2.146 -0.745 0.788

16
product, -26.1 kcal/mol relative to the reactant
C 0.531 2.640 0.378
S -1.182 2.118 0.158
C -1.095 0.390 -0.233
C 0.238 -0.307 -0.129
C 0.157 -1.767 -0.441
C 0.627 -2.715 0.365
N -2.137 -0.251 -0.578
H 1.005 2.125 1.208
H 1.108 2.507 -0.533
H 0.477 3.701 0.608
H 0.927 0.185 -0.822
H 0.647 -0.156 0.872
H -0.310 -2.034 -1.380
H 1.078 -2.474 1.318
H 0.566 -3.759 0.094
H -2.957 0.354 -0.619

Changing bonds at start, saddle and product (Å; atoms numbered as listed): C3–C5 1.52, 2.30, 2.50; C6–N7 1.49, 1.54, 3.82


C1CS1.C=C[O-] → C=COCC[S-]

13
reactant, positions in Å
C -1.470 -0.100 -0.873
S -3.098 0.213 -0.073
C -1.447 0.982 0.112
H -1.425 0.160 -1.919
H -0.978 -1.019 -0.603
H -1.387 1.999 -0.249
H -0.941 0.773 1.042
C 1.542 -0.854 1.045
C 1.732 -0.162 -0.130
O 1.320 -0.434 -1.301
H 1.978 -0.479 1.963
H 1.017 -1.803 1.063
H 2.321 0.777 -0.005

13
transition state, 8.0 kcal/mol above the reactant
C -1.071 -0.319 -0.846
S -3.158 -0.248 -0.200
C -1.593 0.656 0.087
H -1.179 -0.156 -1.900
H -0.784 -1.292 -0.498
H -1.604 1.676 -0.276
H -1.215 0.575 1.099
C 1.533 -0.461 1.066
C 1.703 0.146 -0.144
O 0.907 0.206 -1.161
H 2.324 -0.394 1.799
H 0.637 -1.008 1.326
H 2.664 0.670 -0.275

13
product, -13.4 kcal/mol relative to the reactant
C -0.581 -0.175 -0.940
S -3.154 -0.228 -0.050
C -1.544 0.621 -0.087
H -0.926 -0.181 -1.971
H -0.517 -1.205 -0.587
H -1.636 1.622 -0.514
H -1.139 0.731 0.922
C 1.315 -0.559 1.154
C 1.570 0.128 0.033
O 0.761 0.386 -1.004
H 2.115 -0.671 1.869
H 0.348 -0.980 1.383
H 2.552 0.557 -0.135

Bond lengths, start to saddle to product (Å; atoms in order): C1–S2 1.84, 2.19, 2.72; C1–O10 2.84, 2.07, 1.46